Computed reactions, easiest found (electronic energies, gas phase; products apart; machine-learned potential, ±0.4 kcal/mol)

**CCSCN=O**

| product | barrier (kcal/mol) | reaction energy (kcal/mol) | kind |
|---|---|---|---|
| C=NO.CC=S | 34.3 | 8.1 |  |
| CCS/C=[NH+]/[O-] | 51.5 | -4.6 | [1,2] hydrogen shift |
| CC[N+](=O)C[S-] | 54.7 | 14.5 | [1,3] shift of a group |
| CCS/C=N/O | 60.2 | -16.5 | [1,3] hydrogen shift |
| CCS/C=N\O | 64.8 | -17.5 | [1,3] hydrogen shift |
| C=C.O=NCS | 70.4 | 26.9 | loss of ethylene |
| CCCSN=O | 77.4 | -7.5 |  |